Easiest reactions found, calculated (electronic energies, gas phase; products apart; machine-learned potential)

reaction, barrier, reaction energy (kJ/mol)
C=C(C)/C=C/C=N\SC >> C=C(C)C1C=CN=S1C  140 ± 3  92 ± 3
C=C(C)/C=C/C=N\SC >> CS/N=C\C1C=C(C)C1  195 ± 3  59 ± 3
C=C(C)/C=C/C=N\SC >> C=C(C)/C=C/C=N.C=S  236 ± 3  90 ± 3
C=C(C)/C=C/C=N\SC >> C=S=N/C=C/CC(=C)C  314 ± 3  128 ± 3
C=C(C)/C=C/C=N\SC >> C.C=C(C)C=C=CN=S  381 ± 9  214 ± 9
C=C(C)/C=C/C=N\SC >> C=C1CC1/C=C/NSC  482 ± 3  135 ± 3
CN(C)/C=C/C=N >> CN(C)C1C=CN1  153 ± 2  104 ± 2
CN(C)/C=C/C=N >> CN1CC1/C=C\N  285 ± 2  67 ± 2
CN(C)/C=C/C=N >> C#N.C=CN(C)C  319 ± 2  65 ± 2
CN(C)/C=C/C=N >> C=CN(C)C.[C-]#[NH+]  410 ± 2  129 ± 2
C=C/C=N\CO >> C=N/C=C\CO  200 ± 2  6 ± 2
C=C/C=N\CO >> CC1C=NCO1  230 ± 2  -62 ± 2
C=C/C=N\CO >> C=C=CN=C.O  293 ± 2  118 ± 2